[4+2] cycloaddition, calculated (gas phase, no zero-point energy; relative to separate molecules; ±0.9 kcal/mol)

(barrier, reaction energy; kcal/mol)
N=C=NC=O.O=NCCl>>N=C1N=CON(CCl)O1  23  0
C1=N[C@@H]2C[C@H]1N2.C=C(Cl)C=C=O>>O=C1C=C(Cl)CN2[C@@H]3C[C@@H](N3)[C@@H]12  29  -44
CC=C=C=C=O.CNC(N)=S>>CN[C@@]1(N)SC(=O)C#C[C@H]1C  29  11
C/C=C/C(=O)O.Cc1occc1Cl>>CC1=C(Cl)[C@@H]2[C@@H](OC(O)=C[C@@H]2C)O1  36  4
C=C(F)C(=O)S.C=C1NC1(C)Br>>C[C@@]1(Br)N[C@@]12CCC(F)=C(S)O2  33  -29
C/C=C(/C)C=N.F/C=C/C(S)N1OS1>>CC1=CN[C@@H]([C@H](S)N2OS2)[C@H](F)[C@H]1C  30  -42
C/C=C/C(=O)O.Cc1occc1Cl>>C[C@@H]1C=C(O)O[C@@]2(Cl)C=CO[C@@]12C  35  6
C/C=C/C(=O)O.Cc1occc1Cl>>CC1=C(Cl)[C@@H]2[C@@H](OC(O)=C[C@H]2C)O1  38  2
C#CC(S)N=N.CN1C2=COC=C21>>CN1C2=C1[C@@H]1C=C([C@@H](S)N=N)[C@H]2O1  9  -41
C=C=C/N=C/O.CC1(PO)C=N1>>C=C1C=N[C@@H](O)N2[C@H]1[C@@]2(C)PO  21  -58